Reactions found by calculation (gas phase, electronic energies; products apart; closed-shell steps only; machine-learned potential)

C=C=C=C[CH:1]([SH:2])[O:3]CS>>C=C=C=C[CH:1]=[S:2].SC[OH:3]
broken C1–O3, S2–H4; formed O3–H4
ΔE = 0.44 ± 0.03 eV   Ea = 1.80 ± 0.03 eV

SCOC([CH:2]=C=C=[CH2:1])[SH:3]>>SCO[C@@H]1[C@@H:2](C#C[CH3:1])[S:3]1
broken S3–H4; formed C1–H4, C2–S3
ΔE = -0.58 ± 0.03 eV   Ea = 1.87 ± 0.03 eV

C=C=C=CC(S)[O:1][CH2:2][SH:3]>>C=C=C=CC(S)[OH:1].[CH2:2]=[S:3]
broken O1–C2, S3–H4; formed O1–H4
ΔE = 0.86 ± 0.03 eV   Ea = 1.93 ± 0.03 eV

C=C=[C:1]=C[CH:2](S)[O:3][CH2:4]S>>C=C=[CH:1]/C=[CH:2]/S.S[CH:4]=[O:3]
broken C2–O3, C4–H5; formed C1–H5
ΔE = -0.46 ± 0.03 eV   Ea = 1.98 ± 0.03 eV

SCO[CH:2](S)C=C=C=[CH2:1]>>SCO/[C:2](S)=C/C#C[CH3:1]
broken C2–H3; formed C1–H3
ΔE = -0.56 ± 0.03 eV   Ea = 2.83 ± 0.03 eV

* * *

CC[C@@](C)(NC)[C@H:1](N)[NH:2][OH:3]>>CCC(C)(NC)[C:1](N)=[NH:2].[OH2:3]
broken C1–H4, N2–O3; formed O3–H4
ΔE = -1.62 ± 0.03 eV   Ea = 2.74 ± 0.03 eV

C[CH2:1][C@:2](C)([C@H](N)NO)[NH:3]C>>C/[CH:1]=[C:2](\C)C(N)NO.C[NH2:3]
broken C1–H4, C2–N3; formed N3–H4
ΔE = 0.74 ± 0.03 eV   Ea = 3.35 ± 0.03 eV

* * *

NC[C:3](CCC(=[CH2:1])[CH3:2])=[O:4]>>NC[C:3]1([OH:4])CCC(=[CH2:2])[CH2:1]1
broken C2–H5; formed C1–C3, O4–H5
ΔE = -0.19 ± 0.03 eV   Ea = 2.00 ± 0.03 eV

C[C:2](CCC(=[O:3])[CH2:4]N)=[CH2:1]>>C[C:2]1([CH3:1])CC/C(=[CH:4]/N)[O:3]1
broken C4–H5; formed C1–H5, C2–O3
ΔE = -0.25 ± 0.03 eV   Ea = 2.03 ± 0.03 eV

CC(=[CH2:1])[CH2:2]C[C:3](CN)=[O:4]>>CC1=[CH:2]C[C:3](CN)([OH:4])[CH2:1]1
broken C2–H5; formed C1–C3, O4–H5
ΔE = -0.27 ± 0.03 eV   Ea = 2.63 ± 0.03 eV

C=C(C)C[CH2:1]C(CN)=[O:2]>>C=C(C)C/[CH:1]=C(/CN)[OH:2]
broken C1–H3; formed O2–H3
ΔE = 0.35 ± 0.03 eV   Ea = 3.15 ± 0.03 eV

C[C:2](CCC(=O)C[NH2:3])=[CH2:1]>>C[CH:2]1CCC(=O)C[NH:3][CH2:1]1
broken N3–H4; formed C1–N3, C2–H4
ΔE = -0.45 ± 0.03 eV   Ea = 4.24 ± 0.03 eV

CC(CC[C:2](CN)=[O:3])=[CH2:1]>>CC1=[CH:1][O:3][CH:2](CN)CC1
broken C1–H4; formed C1–O3, C2–H4
ΔE = -0.09 ± 0.03 eV   Ea = 4.25 ± 0.03 eV

* * *

C=C(SC)C1=CN=[CH:1][CH2:2]1>>C=C(SC)C1=[CH:2][CH2:1]N=C1
broken C2–H3; formed C1–H3
ΔE = -0.04 ± 0.03 eV   Ea = 1.21 ± 0.03 eV

C=C(SC)[C:1]1=CN=C[CH2:2]1>>C=C(SC)[CH:1]1C=NC=[CH:2]1
broken C2–H3; formed C1–H3
ΔE = 0.19 ± 0.03 eV   Ea = 1.37 ± 0.03 eV

CSC(C1=CN=C[CH2:2]1)=[CH2:1]>>CS/C(=C1\C=NC=[CH:2]1)[CH3:1]
broken C2–H3; formed C1–H3
ΔE = -0.20 ± 0.03 eV   Ea = 2.82 ± 0.03 eV

C=C(S[CH3:1])[C:2]1=CN=[CH:3]C1>>C=C1S[CH2:1][C:2]12C=N[CH2:3]C2
broken C1–H4; formed C1–C2, C3–H4
ΔE = 0.07 ± 0.03 eV   Ea = 2.86 ± 0.03 eV

C=[C:1](C1=CN=[CH:3]C1)[S:2]C>>C=[C:1]=C1C=N[CH:3]([S:2]C)C1
broken C1–S2; formed S2–C3
ΔE = 0.64 ± 0.03 eV   Ea = 2.89 ± 0.03 eV

* * *

CCOC1=C[CH2:1][CH:2]1N>>CCO/C(C=[CH2:1])=[CH:2]\N
broken C1–C2
ΔE = -0.43 ± 0.02 eV   Ea = 1.23 ± 0.02 eV

CCOC1=C[CH2:1][CH:2]1N>>CCO/C(C=[CH2:1])=[CH:2]/N
broken C1–C2
ΔE = -0.26 ± 0.02 eV   Ea = 1.89 ± 0.03 eV

NC1C[CH:4]=C1[O:3][CH2:2][CH3:1]>>NC1C[CH2:4]C1=[O:3].[CH2:1]=[CH2:2]
broken C1–H5, C2–O3; formed C4–H5
ΔE = 0.22 ± 0.02 eV   Ea = 2.17 ± 0.03 eV

CCOC1=C[CH2:1]C1[NH2:2]>>CCOC1=C[CH-:1]C1[NH3+:2]
broken C1–H3; formed N2–H3
ΔE = 3.05 ± 0.02 eV   Ea = 3.20 ± 0.02 eV

* * *

CCN/C(F)=C/[N:1]=C(C)[CH3:2]>>CCN/C(F)=C/[NH:1]C(C)=[CH2:2]
broken C2–H3; formed N1–H3
ΔE = 0.29 ± 0.03 eV   Ea = 2.85 ± 0.03 eV

CCN/[C:1](F)=C/N=C(C)[CH3:2]>>CCN[CH:1](F)/C=N\C(C)=[CH2:2]
broken C2–H3; formed C1–H3
ΔE = 0.17 ± 0.03 eV   Ea = 3.14 ± 0.03 eV

CC(C)=N/C=C(\F)[NH:3][CH2:2][CH3:1]>>CC(C)=N/C=C(\F)[N:3]=[CH2:2].[CH4:1]
broken C1–C2, N3–H4; formed C1–H4
ΔE = 0.68 ± 0.03 eV   Ea = 3.96 ± 0.09 eV

C[CH2:1]N/C(F)=C/N=[C:2](C)C>>C/[CH:1]=[NH+]/[C-](F)/C=N/[CH:2](C)C
broken C1–H3; formed C2–H3
ΔE = 1.04 ± 0.03 eV   Ea = 4.17 ± 0.03 eV

* * *

CC(C)CC([O:3][CH2:2][CH3:1])=[O:4]>>CC(C)CC(=[O:3])[OH:4].[CH2:1]=[CH2:2]
broken C1–H5, C2–O3; formed O4–H5
ΔE = 0.78 ± 0.02 eV   Ea = 2.33 ± 0.02 eV

CC(C)C[C:3](=O)[O:2][CH2:1]C>>CC(C)C[CH:3]=O.C[CH:1]=[O:2]
broken C1–H4, O2–C3; formed C3–H4
ΔE = 1.32 ± 0.02 eV   Ea = 3.33 ± 0.02 eV

CC[O:1][C:2](=O)[CH2:3]C(C)C>>CC(C)[CH:3]=[C:2]=O.CC[OH:1]
broken O1–C2, C3–H4; formed O1–H4
ΔE = 1.83 ± 0.02 eV   Ea = 3.35 ± 0.02 eV

CC(C)C[C:4](=O)[O:3][CH2:2][CH3:1]>>CC(C)C[C:4](=O)[CH3:1].[CH2:2]=[O:3]
broken C1–C2, O3–C4; formed C1–C4
ΔE = 1.38 ± 0.02 eV   Ea = 4.25 ± 0.02 eV

* * *

C[C@H:1]1[O:2][C@@H:3]2C[C@:4]12F>>C/[CH:1]=[C:4](\F)C[CH:3]=[O:2]
broken C1–O2, C3–C4
ΔE = -1.52 ± 0.02 eV   Ea = 1.69 ± 0.09 eV

C[C@@H:1]1[C@]2(F)[C@H:3]([O:2]1)[CH2:4]2>>C[C@H:1]1[C@](F)([CH:3]=[O:2])[CH2:4]1
broken C1–O2, C3–C4; formed C1–C4
ΔE = -1.20 ± 0.02 eV   Ea = 2.33 ± 0.09 eV

C[C@H:1]1O[C@@H:2]2[CH2:3][C@:4]12F>>C[CH:1]1O[CH:2]=[C:4](F)[CH2:3]1
broken C1–C4, C2–C3; formed C1–C3
ΔE = -1.33 ± 0.02 eV   Ea = 2.89 ± 0.03 eV

C[C@H:1]1[O:2][C@@H:3]2C[C@:4]12F>>C[CH:1]=[O:2].F[C:4]1=[CH:3]C1
broken C1–C4, O2–C3
ΔE = 1.27 ± 0.02 eV   Ea = 3.13 ± 0.09 eV